Calculated reactions, lowest barriers found (electronic energies, gas phase; reactants and products apart; from a machine-learned potential)

CC(C)=C=NN.N#CC1=NC1=N
* CC(C)([C]NN)/N=C1N=C/1C#N, ΔE 2 ± 1 kcal/mol; Ea = 38 ± 1 kcal/mol

CCCC(C)(O)OC(C)=O
* CC(=O)O.CCCC(C)=O, ΔE 9 ± 1 kcal/mol; Ea = 18 ± 1 kcal/mol
* CC/C=C(/C)OC(C)=O.O, ΔE 22 ± 1 kcal/mol; Ea = 79 ± 1 kcal/mol
* C=C=O.CCCC(C)(O)O, ΔE 39 ± 1 kcal/mol; Ea = 79 ± 1 kcal/mol
* C=C(CCC)OC(C)=O.O, ΔE 24 ± 1 kcal/mol; Ea = 80 ± 1 kcal/mol
* C.CCCC(=O)OC(C)=O, ΔE 10 ± 1 kcal/mol; Ea = 90 ± 1 kcal/mol
* CC(=O)OC(C)=O.CCC, ΔE 12 ± 1 kcal/mol; Ea = 91 ± 1 kcal/mol
* CC(=O)C(C)CC(C)(O)O, ΔE 10 ± 1 kcal/mol; Ea = 94 ± 1 kcal/mol

CC(=S)SSN.N#C/C=C\O
* C[C@@](S)(SSN)[C@@H](C#N)C=O, ΔE -12 ± 1 kcal/mol; Ea = 25 ± 1 kcal/mol
* C=C(SSN)SC(=N)/C=C\O, ΔE -4 ± 1 kcal/mol; Ea = 26 ± 1 kcal/mol

C#Cc1ccnn1Cl
* C#CC1(Cl)C=CN=N1, ΔE 7 ± 1 kcal/mol; Ea = 41 ± 1 kcal/mol
* ClC=C=C1C=CN=N1, ΔE -4 ± 1 kcal/mol; Ea = 58 ± 2 kcal/mol
* C#C/C(C=C=N)=N\Cl, ΔE 15 ± 1 kcal/mol; Ea = 84 ± 1 kcal/mol